Ring closure (ring of 6), calculated barrier and reaction energy (gas phase, no zero-point energy; closed-shell steps only; from a machine-learned potential, ±0.7 kcal/mol)

barrier, reaction energy in kcal/mol
NN=C=C=C(Br)C#CCO | NN1C#CC(Br)=C=C1CO | 43.3 | 24.6
C/C([O-])=C/C(=O)Cc1ccco1 | CC(=O)[C@H]1C(=O)CC2=C[CH-][C@H]1O2 | 60.9 | 54.0
C=C=N/C(=C\C=O)SC | C=C1N=C(SC)C=CO1 | 4.8 | -25.1
CC=C=C=CC(NC)OC | COC1[CH-]C#CC(C)[NH+]1C | 60.7 | 54.2
CBO/C(C)=C\C1=C(S)C1 | C[BH-]1[O+]=C(C)C=C2CC12S | 18.0 | 5.1